Loss of hydrogen, calculated (electronic energies, gas phase; products apart, ions in contact; closed-shell steps only; machine-learned potential)

(barrier, reaction energy; kcal/mol)
S=C/C(S)=N/CCl → S=CC(=S)/N=C/Cl.[H][H]: 57.0 ± 0.5, +33.8 ± 0.5
OCCCP → C1COPC1.[H][H]: 67.9 ± 0.3, +6.5 ± 0.3
O=CPCCl → O=C=PCCl.[H][H]: 68.7 ± 0.5, +21.5 ± 0.3
CN(C)CPO → CN(C)CP=O.[H][H]: 69.5 ± 0.4, +27.9 ± 0.4
CC[C@H]1O[C@H](O)[C@@H]1OC → CCC(=O)C(C=O)OC.[H][H]: 70.0 ± 0.4, +15.4 ± 0.4
CPO → CP=O.[H][H]: 70.1 ± 0.2, +27.4 ± 0.2
[SiH3]CP → C1[SiH2]P1.[H][H]: 70.6 ± 2.0, +28.7 ± 0.2
OCCP → C1CPO1.[H][H]: 76.2 ± 0.3, +24.9 ± 0.3
NPCB(O)O → N=PCB(O)O.[H][H]: 79.2 ± 0.4, +33.8 ± 0.4
CPCl → C=PCl.[H][H]: 85.9 ± 0.2, +34.3 ± 0.2
NPCC(N)=O → N=PCC(N)=O.[H][H]: 86.0 ± 0.4, +41.4 ± 0.4
CPC(C)(C)C → CP1CC1(C)C.[H][H]: 90.1 ± 2.0, +32.1 ± 0.4
[OH+]=C/C=C\Cl → [H][H].[O+]#C/C=C\Cl: 90.4 ± 0.4, +29.0 ± 0.3
CPN → C=[PH]=N.[H][H]: 90.6 ± 0.2, +59.5 ± 0.2
CCC(/C=C/N)CBr → CC/C(=C/C=N)CBr.[H][H]: 91.4 ± 0.6, +31.9 ± 0.6
FCP → FC=P.[H][H]: 92.3 ± 0.2, +35.2 ± 0.2
OCP → O=CP.[H][H]: 94.7 ± 0.2, +25.8 ± 0.2
CPC(F)(F)F → C=PC(F)(F)F.[H][H]: 95.1 ± 0.4, +40.0 ± 0.4
CPC(C)C → CP=C(C)C.[H][H]: 97.6 ± 0.4, +32.9 ± 0.3
C#CCP → C#CC=P.[H][H]: 101.4 ± 2.0, +33.1 ± 0.3
CCPCCl → CC/P=C/Cl.[H][H]: 105.1 ± 0.4, +37.2 ± 0.3